Lowest calculated barriers found (gas phase, no zero-point energy; products apart; closed-shell steps only; from a machine-learned potential, ±0.7 kcal/mol)

Start: CSC(C=O)/C=C/C(N)=O

| product | barrier (kcal/mol) | reaction energy (kcal/mol) |
|---|---|---|
| C=S.NC(=O)C/C=C/C=O | 45.1 | +25.2 |
| CSC(C=O)/C=C/C(=N)O | 47.1 | +11.0 |
| C[S+]1/C(=C/C=C(/N)[O-])C1O | 65.9 | +49.0 |
| CSC(C=O)C=C=C(N)O | 69.8 | +41.6 |
| C=CC(C=O)SC.N=C=O | 79.4 | +18.9 |

Start: C#C/C=C/C(C=O)CF

| product | barrier (kcal/mol) | reaction energy (kcal/mol) |
|---|---|---|
| C#C/C=C/C(=C/O)CF | 63.9 | -0.6 |
| C=C=C/C=C/CF.[C-]#[O+] | 83.5 | -3.9 |
| C=C=C[C@@H]1[C@@H](F)[C@@H]1C=O | 84.2 | +5.1 |

Start: C=CC(C=O)/C=C/C(F)F

| product | barrier (kcal/mol) | reaction energy (kcal/mol) |
|---|---|---|
| O=CC1(/C=C/C(F)F)CC1 | 55.1 | -1.2 |
| C=C[C@@H]1[C@@H](O)[C@H]1C=C(F)F | 59.3 | +18.6 |
| C=CC(=C/O)/C=C/C(F)F | 63.5 | -2.0 |
| C#C.O/C=C\C=C\C(F)F | 67.0 | +40.0 |
| C=C/C(C=O)=C/C=C/F.F | 76.9 | +9.7 |
| C=CC(C=O)C=C=CF.F | 80.5 | +35.0 |
| C=C/C(C=O)=C\CC(F)F | 81.5 | -9.2 |

Start: C=CC(C=O)OC(F)(F)F

| product | barrier (kcal/mol) | reaction energy (kcal/mol) |
|---|---|---|
| O=C(F)F.O=C/C=C/CF | 56.2 | +7.3 |
| C=C/C(=C\O)OC(F)(F)F | 70.7 | +5.2 |
| C=CC=C=O.OC(F)(F)F | 74.0 | +7.4 |
| C=C=CC=O.OC(F)(F)F | 78.0 | +18.8 |